Substitution at carbon, calculated barrier and reaction energy (gas phase, electronic energies; relative to separate molecules; products apart, ions in contact; closed-shell steps only)

(barrier, reaction energy; eV)
CN=[N+]=[N-].CS(=O)(=O)CN>>CN=[N+]=NCN.CS(=O)[O-]  2.79 ± 0.09  2.30 ± 0.09
O=[N+]([O-])c1ccc[nH]1.[CH2-][S+](C)C>>C=[S+]C.CON([O-])c1ccc[nH]1  1.67 ± 0.09  0.21 ± 0.04
C=[N+]=[N-].NCc1ccncc1>>N#N.[CH2-][NH2+]Cc1ccncc1  1.15 ± 0.03  -0.10 ± 0.03
CN(C)C.NCCF>>C[N+](C)(C)CCN.[F-]  2.55 ± 0.03  0.44 ± 0.02
C=[N+]=[N-].NCF>>N#N.[CH2-][NH2+]CF  1.21 ± 0.02  0.19 ± 0.02
C=CN(C)C.CS/C=C/C=O>>CCC=[N+](C)C.O=C/C=C/[S-]  3.24 ± 0.03  0.10 ± 0.03
C=[N+](C)[O-].COC/C=C/C=O>>C=N[O-].C[O+](C)C/C=C/C=O  3.13 ± 0.03  2.75 ± 0.03
C/C=C/N(C)P.C=CCCl>>C=CCC(C)/C=[N+](\C)P.[Cl-]  1.64 ± 0.03  0.22 ± 0.03
C=[N+](C)[O-].COC/C=C/C=O>>C=[N+](C)OC.O=C/C=C/C[O-]  3.34 ± 0.03  1.80 ± 0.03